Calculated relative energies of isomers, kJ/mol (gas phase, electronic energies; best shapes found; ±2 kJ/mol)

isomer,energy
CC1=NC(C)(C)C=C1,0
CC(C)=CCCC#N,14
C=C=NC(C)(C)C=C,147
C#CN1C(C)C1(C)C,238

---

isomer,energy
CCCC(=O)NC[SiH3],0
C=NC(CCC)O[SiH3],14
CCCN(C=O)C[SiH3],41
CCCC(O)/N=C\[SiH3],111
CCCC(O)/N=C/[SiH3],114
C=[N+]([SiH2-])C(O)CCC,197
CCCC1ON1C[SiH3],279